Computed reactions, easiest found (gas phase, no zero-point energy; products apart; closed-shell steps only; machine-learned potential)

Start: CO/N=C(\Cl)CC=N

| product | reaction energy (kcal/mol) | barrier (kcal/mol) | kind |
|---|---|---|---|
| C#N.C=C(Cl)NOC | +23 ± 1 | 45 ± 1 | loss of hydrogen cyanide |

* * *

Start: CPC#CC(C)N

| product | reaction energy (kcal/mol) | barrier (kcal/mol) | kind |
|---|---|---|---|
| CP=C=[C-]C(C)[NH3+] | +45 ± 1 | 52 ± 1 | [1,5] hydrogen shift |
| CC(N)C1=P(C)=C1 | +2 ± 1 | 55 ± 2 |  |
| CP=C=CC(C)N | -2 ± 1 | 65 ± 1 |  |
| C#CPC.CC=N | +22 ± 1 | 72 ± 1 |  |
| CP/C=C1/NC1C | +9 ± 1 | 90 ± 1 |  |

* * *

Start: CS[C@@]1([C@@H](C)Br)CO1

| product | reaction energy (kcal/mol) | barrier (kcal/mol) | kind |
|---|---|---|---|
| CS[C@@H](C=O)[C@@H](C)Br | -22 ± 1 | 44 ± 1 |  |
| CSCC(=O)C(C)Br | -27 ± 1 | 57 ± 1 |  |
| Br.C=CC1(SC)CO1 | +21 ± 1 | 57 ± 1 | loss of hydrogen bromide |
| CS/C(CO)=C(\C)Br | -11 ± 1 | 59 ± 1 |  |
| COCC(=S)C(C)Br | -4 ± 1 | 74 ± 1 |  |

* * *

Start: CC/C(C)=N/C#N

| product | reaction energy (kcal/mol) | barrier (kcal/mol) | kind |
|---|---|---|---|
| C=C(CC)N=C=N | +11 ± 1 | 60 ± 1 | [1,5] hydrogen shift |
| C/C=C(\C)NC#N | +7 ± 1 | 69 ± 1 | [1,3] hydrogen shift |
| CC1(N=C=N)CC1 | +20 ± 1 | 82 ± 1 |  |

* * *

Start: C=C1C[C@@H](O)CC[C@]1(C)OC

| product | reaction energy (kcal/mol) | barrier (kcal/mol) | kind |
|---|---|---|---|
| C=O.CC1=C(C)CC(O)CC1 | +10 ± 1 | 51 ± 1 | loss of formaldehyde |
| C=C(C)C(C)(CCC=O)OC | +13 ± 1 | 92 ± 1 |  |
| C=C(CC=O)C(C)(CC)OC | +15 ± 1 | 97 ± 1 |  |

* * *

Start: CC(F)(BO)C=O

| product | reaction energy (kcal/mol) | barrier (kcal/mol) | kind |
|---|---|---|---|
| C/C(F)=C\OBO | -21 ± 1 | 22 ± 1 | [1,3] shift of a group |
| CC=C=O.OBF | -21 ± 1 | 41 ± 1 |  |
| C=C(BO)C=O.F | +5 ± 1 | 48 ± 1 | loss of hydrogen fluoride |
| BO.C=C(F)C=O | +35 ± 1 | 55 ± 1 |  |
| CC1(F)COB1O | -24 ± 1 | 60 ± 1 |  |

* * *

Start: C/C=C(/C#C[SiH2]C)CN

| product | reaction energy (kcal/mol) | barrier (kcal/mol) | kind |
|---|---|---|---|
| C=N.CC=C=C=C[SiH2]C | +38 ± 1 | 60 ± 1 |  |
| CCC(=C=C=[SiH]C)CN | +26 ± 1 | 61 ± 1 | [1,5] hydrogen shift |
| CCC1(C#C[SiH2]C)CN1 | +11 ± 1 | 79 ± 1 |  |
| C/C=C1\CNC=C1[SiH2]C | -23 ± 1 | 81 ± 2 |  |
| CCC1=C=C([SiH2]C)NC1 | +28 ± 1 | 97 ± 1 |  |

* * *

Start: C=C(C)/N=C(\C)OCC

| product | reaction energy (kcal/mol) | barrier (kcal/mol) | kind |
|---|---|---|---|
| C=C(N=C(C)C)OCC | +9 ± 1 | 45 ± 1 | [1,5] hydrogen shift |
| C=C.C=C(C)/N=C(\C)O | +18 ± 1 | 71 ± 1 | loss of ethylene |
| C.C=C=NC(=C)OCC | +39 ± 1 | 90 ± 1 | loss of methane |